Easiest computed reactions found for C#CCCC(=O)SC, by partner (electronic energies, gas phase; relative to the pair in contact; products in contact; closed-shell steps only; ±0.03 eV)

| partner | products | barrier (eV) | reaction energy (eV) |
|---|---|---|---|
| cyanomethanide | C#CCCC([O-])(CC#N)SC | 0.06 | -1.06 |
| acetaldehyde enolate | C#CC/C=C(/[O-])SC.C=CO | 0.30 | +0.08 |
| cyanide | C#CCCC([O-])(C#N)SC | 0.43 | -0.18 |
| chloride | CSC(=O)CC/[C-]=C/Cl | 1.79 | +1.64 |
| bromide | C=C([O-])SC.C=C=CBr | 2.69 | +2.17 |